Calculated reactions, lowest barriers found (gas phase, no zero-point energy; products apart; closed-shell steps only)

reactant: CC1=COCN2NC12C#N
product: C=NN/C(C#N)=C(/C)C=O
barrier: 34.0 ± 0.7 kcal/mol
reaction energy: -18.3 ± 0.7 kcal/mol

reactant: CC1=COCN2NC12C#N
product: CC1=COCN=[NH+][C-]1C#N
barrier: 39.2 ± 2.1 kcal/mol
reaction energy: -3.9 ± 0.7 kcal/mol

reactant: CC1=COCN2NC12C#N
product: CC1=COC=NC1(N)C#N
barrier: 54.8 ± 2.1 kcal/mol
reaction energy: -41.0 ± 0.7 kcal/mol

reactant: CC1=COCN2NC12C#N
product: CC1=C(C#N)NN=COC1
barrier: 58.7 ± 0.7 kcal/mol
reaction energy: -16.8 ± 0.7 kcal/mol


reactant: NPc1cccnc1Cl
product: NP1[C@@H]2C=CC=N[C@@]21Cl
barrier: 55.7 ± 2.1 kcal/mol
reaction energy: 25.6 ± 0.6 kcal/mol

reactant: NPc1cccnc1Cl
product: N/P=C1/CC=CN=C1Cl
barrier: 61.2 ± 0.6 kcal/mol
reaction energy: 23.4 ± 0.6 kcal/mol

reactant: NPc1cccnc1Cl
product: N/P=C1\C=CC=NC1Cl
barrier: 64.6 ± 0.7 kcal/mol
reaction energy: 23.4 ± 0.6 kcal/mol

reactant: NPc1cccnc1Cl
product: Clc1ccccn1.N=P
barrier: 85.1 ± 0.7 kcal/mol
reaction energy: 34.4 ± 0.6 kcal/mol

reactant: NPc1cccnc1Cl
product: ClC1=NCC=CC12NP2
barrier: 90.8 ± 0.7 kcal/mol
reaction energy: 38.8 ± 0.6 kcal/mol